Computed activation energies (gas phase, electronic energies; closed-shell steps only; machine-learned potential, ±0.02 eV)

reaction, barrier (eV)
CC(=O)/C=C(\[O-])Cc1ccco1>>CC(=O)[C@H]1C(=O)CC2=C[CH-][C@@H]1O2,2.43
CC(=O)/C=C(\[O-])Cc1ccco1>>CC(=O)[C@H]1C(=O)C[C-]2OC=C[C@@H]21,2.48
CC(=O)/C=C(\[O-])Cc1ccco1>>CC(=O)C/C([O-])=C\c1ccco1,2.96